Computed reactions, easiest found (gas phase, electronic energies; closed-shell steps only; machine-learned potential, ±0.03 eV)

{"reactant": "CSc1ccc([Si](C)(C)C)o1", "reactions_ev": [{"product": "CSC(=O)C=C=C[Si](C)(C)C", "barrier": 3.15, "reaction_energy": 0.62}, {"product": "C[Si](C)(C)[C@H]1C=C[C@]2(CS2)O1", "barrier": 3.52, "reaction_energy": 0.8}, {"product": "CSC(=O)CC#C[Si](C)(C)C", "barrier": 3.6, "reaction_energy": 0.55}, {"product": "CSC=C=CC(=O)[Si](C)(C)C", "barrier": 3.79, "reaction_energy": 1.51}, {"product": "CSC#CCC(=O)[Si](C)(C)C", "barrier": 4.34, "reaction_energy": 1.63}]}